Loss of acetone, calculated (gas phase, electronic energies; products apart; closed-shell steps only; machine-learned potential, ±0.03 eV)

barrier, reaction energy in eV
C=NC=C=CNC(C)(C)O → C=N/C=C/C=N.CC(C)=O: 1.09, -0.40
CC(C=S)C(C)(C)O → C/C=C/S.CC(C)=O: 1.38, +0.47
CC(C=S)C(C)(C)O → C/C=C\S.CC(C)=O: 1.59, +0.45
CC(=O)N(C)C[Si](C)(C)C → CC(C)=O.CN1C[Si]1(C)C: 4.13, +1.91